Computed barriers and reaction energies (electronic energies, gas phase; reactants and products apart; ±0.8 kcal/mol)

CC(=O)OC(=O)C[NH2:1].C[N+](=[CH2:2])[O-:3]>>CC(=O)OC(=O)C[NH:1][CH2:2]N(C)[OH:3]
broken N1–H4; formed N1–C2, H4–O3
ΔE -15.0 kcal/mol, activation energy 25.9 kcal/mol

CC(=O)OC(=O)[CH2:1][Br:2].C[N+](=[CH2:3])[O-:4]>>CC(=O)OC(=O)[CH2:1][O:4]N(C)[CH2:3][Br:2]
broken C1–Br2; formed C1–O4, Br2–C3
ΔE -15.5 kcal/mol, activation energy 45.3 kcal/mol

C=[N+:3](C)[O-:4].CC(=O)[O:2][C:1](=O)CBr>>C=[N:3]C.CC(=O)[O:2][O:4][C:1](=O)CBr
broken C1–O2, N3–O4; formed C1–O4, O2–O4
ΔE 22.5 kcal/mol, activation energy 53.1 kcal/mol